Calculated reactions, lowest barriers found (gas phase, electronic energies; products apart; closed-shell steps only; ±3 kJ/mol)

Reactions of C=CC(O)OC(=C)CN
* NCC(=O)CC/C=C/O, ΔE -65 kJ/mol; activation energy 127 kJ/mol  ([3,3] sigmatropic shift)
* C=CC=O.CC(=O)CN, ΔE -17 kJ/mol; activation energy 127 kJ/mol
* C=C(O)CN.C=CC=O, ΔE 24 kJ/mol; activation energy 187 kJ/mol
* NCC1CCC=C(O)O1, ΔE -103 kJ/mol; activation energy 278 kJ/mol
* C=C=COC(=C)CN.O, ΔE 139 kJ/mol; activation energy 337 kJ/mol  (loss of water)
* C#CCN.C=CC(O)O, ΔE 134 kJ/mol; activation energy 346 kJ/mol
* C[C@H]1C=C(CN)O[C@@H]1O, ΔE -97 kJ/mol; activation energy 393 kJ/mol
Reactions of CC(ONCO)/C(Cl)=C/C=N
* C=O.CC(ON)/C(Cl)=C/C=N, ΔE 91 kJ/mol; activation energy 210 kJ/mol  (loss of formaldehyde)
* CC(O)/C(Cl)=C/C=N.N=CO, ΔE -127 kJ/mol; activation energy 257 kJ/mol
* CC(=O)/C(Cl)=C/C=N.NCO, ΔE -122 kJ/mol; activation energy 259 kJ/mol
* CC(=C=CC=N)ONCO.Cl, ΔE 135 kJ/mol; activation energy 333 kJ/mol  (loss of hydrogen chloride)
Reactions of CCC(C)C/C(C)=C(/N)NC
* CCC(C)C/C(C)=C(/[NH3+])[N-]C, ΔE 197 kJ/mol; activation energy 226 kJ/mol  ([1,3] hydrogen shift)